Calculated reaction path (electronic energies, gas phase; from a machine-learned potential, ±0.015 eV)

C[C@H]1C=C2C(=O)O[C@@H]21 → C/C=C/C1=COC1=O (ring opening)

14
reactant, positions in Å
C -1.42 -1.25 0.74
C -0.13 -0.51 0.47
C 0.61 -0.69 -0.86
C 0.43 0.61 -1.22
C 1.39 1.75 -0.98
O 2.31 2.31 -1.46
O 0.84 1.93 0.30
C -0.26 0.99 0.05
H -2.14 -1.06 -0.05
H -1.24 -2.33 0.78
H -1.85 -0.94 1.69
H 0.59 -0.61 1.29
H 1.32 -1.44 -1.19
H -1.22 1.49 0.12

14
transition state, 1.04 eV above the reactant
C -1.47 -1.46 0.47
C -0.70 -0.27 -0.03
C -0.23 0.80 0.82
C 1.02 1.03 0.26
C 1.67 1.95 -0.74
O 1.95 3.07 -0.95
O 1.81 0.83 -1.64
C 1.29 -0.02 -0.64
H -2.37 -1.13 1.00
H -0.88 -2.05 1.17
H -1.78 -2.11 -0.35
H -0.91 0.05 -1.04
H -0.72 1.25 1.66
H 1.71 -1.00 -0.52

14
product, -1.21 eV relative to the reactant
C -1.95 -1.12 1.15
C -0.77 -0.80 0.29
C -0.17 0.40 0.26
C 0.97 0.72 -0.56
C 1.70 2.00 -0.86
O 1.69 3.15 -0.61
O 2.62 1.30 -1.71
C 1.88 0.15 -1.37
H -2.25 -0.26 1.74
H -1.73 -1.95 1.83
H -2.80 -1.43 0.54
H -0.39 -1.59 -0.34
H -0.55 1.20 0.87
H 2.15 -0.81 -1.77

Changing bonds at start, saddle and product (Å; atoms numbered as listed): C2-C8 1.56, 2.10, 3.27